Calculated reactions and barriers (gas phase, no zero-point energy; products apart)

reactant: CO[C:1](C#CCl)([NH2:2])[Br:3]
product: CO[C:1](C#CCl)=[NH:2].[BrH:3]
bonds: broken C1–Br3, N2–H4; formed Br3–H4
barrier: 14.4 ± 0.6 kcal/mol
reaction energy: 6.4 ± 0.6 kcal/mol

reactant: N[C:3](Br)(C#[C:4]Cl)[O:2][CH3:1]
product: N[C:3](Br)=C=[CH:4]Cl.[CH2:1]=[O:2]
bonds: broken C1–H5, O2–C3; formed C4–H5
barrier: 49.1 ± 0.6 kcal/mol
reaction energy: 9.0 ± 0.6 kcal/mol

reactant: N[C:2](O[CH3:1])([Br:3])[C:4]#[C:5]Cl
product: N[C:2]1=[C:4]([Br:3])[CH:5](Cl)[CH2:1]O1
bonds: broken C1–H6, C2–Br3; formed C1–C5, Br3–C4, C5–H6
barrier: 56.8 ± 0.6 kcal/mol
reaction energy: -46.1 ± 0.6 kcal/mol

reactant: C[O:1][C:2](N)(Br)C#[C:3]Cl
product: C[O:1][C:3](Cl)=C=[C:2](N)Br
bonds: broken O1–C2; formed O1–C3
barrier: 60.2 ± 0.6 kcal/mol
reaction energy: -6.3 ± 0.6 kcal/mol

* * *

reactant: c1nc[nH:1]c1[CH2:2][F:3]
product: C1=NC=[N:1]C1=[CH2:2].[FH:3]
bonds: broken N1–H4, C2–F3; formed F3–H4
barrier: 50.0 ± 0.5 kcal/mol
reaction energy: 24.0 ± 0.5 kcal/mol

reactant: FCc1cn[cH:2][nH:1]1
product: FCC1=[N:1][CH2:2]N=C1
bonds: broken N1–H3; formed C2–H3
barrier: 51.2 ± 0.5 kcal/mol
reaction energy: 16.0 ± 0.5 kcal/mol

reactant: FC[c:1]1cnc[nH:2]1
product: FC[CH:1]1C=NC=[N:2]1
bonds: broken N2–H3; formed C1–H3
barrier: 53.2 ± 0.5 kcal/mol
reaction energy: 17.4 ± 0.5 kcal/mol

reactant: c1n[cH:1]c([CH2:2][F:3])[nH]1
product: C1=N[CH:1]([F:3])C(=[CH2:2])N1
bonds: broken C2–F3; formed C1–F3
barrier: 63.7 ± 0.5 kcal/mol
reaction energy: 15.5 ± 0.5 kcal/mol

* * *

reactant: CC1=C=[N:1][CH2:2][CH2:3][C:4]1=S
product: CC(C#[N:1])=[C:4]=S.[CH2:2]=[CH2:3]
bonds: broken N1–C2, C3–C4
barrier: 25.8 ± 2.1 kcal/mol
reaction energy: -0.8 ± 0.6 kcal/mol

reactant: C[C:1]1=C=[N:2][CH2:3]CC1=S
product: C[C:1]1(C#[N:2])C(=S)C[CH2:3]1
bonds: broken N2–C3; formed C1–C3
barrier: 28.4 ± 2.1 kcal/mol
reaction energy: -28.0 ± 0.6 kcal/mol

reactant: C[C:1]1=C=N[CH2:2][CH2:3][C:4]1=S
product: C[C:1]#CN=[CH2:2].S=[C:4]=[CH2:3]
bonds: broken C1–C4, C2–C3
barrier: 60.7 ± 0.6 kcal/mol
reaction energy: 37.1 ± 0.6 kcal/mol

* * *

reactant: F[C@]12OCO[C@@:1]1([SH:2])[S:3]2
product: FC1([SH:3])OCO[C:1]1=[S:2]
bonds: broken C1–S3, S2–H4; formed S3–H4
barrier: 14.8 ± 0.6 kcal/mol
reaction energy: -15.8 ± 0.6 kcal/mol

reactant: F[C@:1]12[O:2][CH2:3][O:4][C@@:5]1(S)[S:6]2
product: F[C:1]([C:5](S)=[O:4])=[S:6].[O:2]=[CH2:3]
bonds: broken C1–O2, C3–O4, C5–S6
barrier: 21.5 ± 0.6 kcal/mol
reaction energy: 4.7 ± 0.6 kcal/mol

* * *

reactant: CC1=C[CH2:1][C:2]1=C=O
product: CC(C=[CH2:1])=[C:2]=C=O
bonds: broken C1–C2
barrier: 37.8 ± 0.4 kcal/mol
reaction energy: 1.4 ± 0.3 kcal/mol

reactant: C(=[C:3]1CC=[C:2]1[CH3:1])=[O:4]
product: C(#[C:3]CC=[C:2]=[CH2:1])[OH:4]
bonds: broken C1–H5, C2–C3; formed O4–H5
barrier: 67.8 ± 0.3 kcal/mol
reaction energy: 36.8 ± 0.3 kcal/mol

reactant: CC1=C[CH2:1]C1=[C:2]=O
product: CC1=C[CH:1]=C1[CH:2]=O
bonds: broken C1–H3; formed C2–H3
barrier: 71.2 ± 0.3 kcal/mol
reaction energy: 26.7 ± 0.3 kcal/mol

reactant: C[C:1]1=C[CH2:2][C:3]1=[C:4]=O
product: C[C@:1]12C=[CH:2][C@H:3]1[C:4]2=O
bonds: broken C2–H5; formed C1–C4, C3–H5
barrier: 72.8 ± 0.3 kcal/mol
reaction energy: 22.6 ± 0.3 kcal/mol

* * *

reactant: F[Si]1(F)CCC=C1C([NH2:1])=[O:2]
product: F[Si]1(F)CCC=C1C(=[NH:1])[OH:2]
bonds: broken N1–H3; formed O2–H3
barrier: 45.5 ± 0.7 kcal/mol
reaction energy: 11.4 ± 0.7 kcal/mol

reactant: O=[C:2]([NH2:1])[C:3]1=CCC[Si:4]1(F)F
product: O=[C:2]=[C:3]=CCC[Si:4](F)(F)[NH2:1]
bonds: broken N1–C2, C3–Si4; formed N1–Si4
barrier: 54.5 ± 0.7 kcal/mol
reaction energy: 29.0 ± 0.7 kcal/mol

reactant: O=[C:2](C1=[CH:3]CC[Si]1(F)F)[NH2:1]
product: O=[C:2]=C1[Si](F)(F)CC[CH:3]1[NH2:1]
bonds: broken N1–C2; formed N1–C3
barrier: 59.7 ± 0.7 kcal/mol
reaction energy: 17.6 ± 0.7 kcal/mol

reactant: O=[C:2]([NH2:1])[C:3]1=CCC[Si]1(F)F
product: F[Si]1(F)CCC=[CH:3]1.O=[C:2]=[NH:1]
bonds: broken N1–H4, C2–C3; formed C3–H4
barrier: 80.8 ± 0.7 kcal/mol
reaction energy: 18.3 ± 0.7 kcal/mol